Calculated reaction energies (electronic energies, gas phase; products apart; machine-learned potential, ±0.6 kcal/mol)

From O/N=C\COC(F)(F)F
* C=CN=O.OC(F)(F)F, ΔE +27 kcal/mol
* [OH2+][N-]/C=C/OC(F)(F)F, ΔE +64 kcal/mol  ([1,4] hydrogen shift)
* O/N=C\CF.O=C(F)F, ΔE +12 kcal/mol
* O=N/C=C/OC(F)(F)F.[H][H], ΔE +49 kcal/mol  (loss of hydrogen)
* ON[C]COC(F)(F)F, ΔE +37 kcal/mol  ([1,2] hydrogen shift)
* O=NCCOC(F)(F)F, ΔE +15 kcal/mol  ([1,3] hydrogen shift)
* C#[N+][O-].COC(F)(F)F, ΔE +33 kcal/mol